Computed reactions and their energies (gas phase, no zero-point energy; products apart; closed-shell steps only; ±0.6 kcal/mol)

# OC1(S)CC/C1=C(/F)Cl
  F/C(Cl)=C1/CCC1=S.O   ΔE = 8.6 kcal/mol
  O=C1CC/C1=C(/F)Cl.S   ΔE = 7.5 kcal/mol
  OC(=S)CC/C=C(/F)Cl   ΔE = -20.2 kcal/mol
  O=C(S)CC/C=C(/F)Cl   ΔE = -21.7 kcal/mol
  CC/C(C(O)=S)=C(/F)Cl   ΔE = -20.0 kcal/mol
  CC/C(C(=O)S)=C(/F)Cl   ΔE = -22.0 kcal/mol

* * *

# C=C(C)[C@@]1(C)NN[C@@H](N)ON1
  C=C(C)C(C)(N/N=C\N)[NH2+][O-]   ΔE = 11.3 kcal/mol
  C=C(C)C(C)(NO)NNC=N   ΔE = 3.0 kcal/mol